Isomers, calculated energies in kcal/mol (electronic energies, gas phase; best shapes found; ±0.6 kcal/mol)

CC/N=C(\F)CC < C=C(CF)NCC < CCNC1(F)CC1
0.0, 12.8, 19.9

---

C/N=C/C/C(C)=C\NC < C=C(/C=N/C)C(C)NC < C=C(/C=N/C)CCNC < C/N=C\C/C(C)=C\NC < C/N=C/[C@@]1(C)C[C@H]1NC
0.0, 2.8, 3.0, 5.8, 8.7